[R]C(C)Br with hydroxide (hydrogen transfer between molecules): computed barriers for 6 substituents R (gas phase, electronic energies; relative to the pair in contact; products in contact; lowest routes found; ±0.6 kcal/mol)

R = methylthio: CSC(C)Br.[OH-] → CS[C-](C)Br.O

| R | barrier relative to R = H (kcal/mol) | reaction energy (kcal/mol) |
|---|---|---|
| 2-oxopropyl | 0.9 | 6.0 |
| methylthio | -4.1 | -2.2 |
| 4-cyanophenyl | -1.4 | -9.6 |
| H | 0.0 | 4.7 |
| methylsulfonyl | -4.6 | -5.4 |
| tert-butyl | -0.3 | 5.1 |
(R = H: 6.2 kcal/mol)